Substituent effects on [R]CN=C=N with hydroxylamine (addition), computed (electronic energies, gas phase; relative to separate molecules; closed-shell steps only; lowest routes found; from a machine-learned potential, ±0.6 kcal/mol)

R = 2-furyl: N=C=NCc1ccco1.NO → NO/C(N)=N\Cc1ccco1

| R | barrier (kcal/mol) | reaction energy (kcal/mol) |
|---|---|---|
| fluoro | 34.8 | -23.4 |
| methylthio | 36.6 | -22.7 |
| 2-furyl | 37.3 | -22.8 |
| carboxy | 37.8 | -21.4 |
| phenyl | 37.9 | -22.1 |
| hydroxy | 38.5 | -22.0 |
| aminomethyl | 39.3 | -22.4 |
| amino | 40.0 | -19.1 |